Computed reactant, transition state and product (electronic energies, gas phase; from a machine-learned potential, ±0.6 kcal/mol)

CN[C@]1(O)OC[C@@H]1CO → CNC(=O)C(CO)CO

Reactant (Å):
C 1.840 -1.817 -0.179
N 0.951 -0.776 -0.672
C 0.630 0.227 0.245
O 1.791 0.961 0.524
O 0.063 -0.189 1.535
C -0.911 0.876 1.464
C -0.606 1.111 -0.019
C -1.700 0.530 -0.881
O -1.275 0.491 -2.234
H 2.075 -2.493 -0.997
H 2.764 -1.358 0.161
H 1.411 -2.392 0.645
H 0.135 -1.135 -1.140
H 1.821 1.059 1.478
H -1.912 0.517 1.698
H -0.652 1.705 2.124
H -0.351 2.120 -0.327
H -1.956 -0.473 -0.522
H -2.589 1.158 -0.770
H -2.036 0.304 -2.786

Transition state (Å), 16.3 kcal/mol above it:
C 2.133 -1.523 -0.683
N 0.938 -0.698 -0.712
C 0.657 0.209 0.192
O 1.686 0.639 0.927
O -0.286 -0.122 1.994
C -0.949 1.038 1.578
C -0.611 1.036 0.083
C -1.734 0.325 -0.642
O -1.367 0.046 -2.001
H 2.292 -1.932 -1.676
H 2.986 -0.921 -0.394
H 2.015 -2.338 0.029
H 0.221 -0.871 -1.405
H 1.238 0.537 1.820
H -2.037 0.997 1.738
H -0.590 1.952 2.070
H -0.394 1.997 -0.393
H -1.960 -0.600 -0.107
H -2.614 0.971 -0.619
H -2.132 -0.315 -2.451

Product (Å), at -34.1 kcal/mol:
C 2.409 -1.000 -1.234
N 1.135 -0.333 -1.073
C 0.763 0.155 0.123
O 1.496 0.096 1.107
O -0.914 0.192 2.526
C -0.895 1.267 1.608
C -0.620 0.795 0.186
C -1.717 -0.143 -0.298
O -1.615 -0.264 -1.719
H 2.470 -1.397 -2.242
H 3.230 -0.303 -1.073
H 2.513 -1.812 -0.516
H 0.444 -0.352 -1.805
H -0.002 -0.123 2.550
H -1.878 1.735 1.653
H -0.146 2.008 1.892
H -0.621 1.664 -0.478
H -1.619 -1.117 0.183
H -2.687 0.278 -0.028
H -2.252 -0.917 -2.013

Changing bonds at start, saddle and product (Å; atoms numbered as listed): C3-O5 1.47, 2.06, 2.93; O4-H14 0.96, 1.00, 2.09; O5-H14 2.16, 1.67, 0.96


C/N=C1/C=C(C)C1=O → C=[NH+]C1=C([O-])C(C)=C1 ([1,2] hydrogen shift)

Reactant (Å):
C -1.220 2.310 1.298
N -1.353 0.861 1.373
C -0.596 0.180 0.633
C -0.411 -1.273 0.412
C 0.569 -1.137 -0.519
C 1.392 -2.051 -1.342
C 0.521 0.363 -0.432
O 1.096 1.271 -0.964
H -0.459 2.644 0.592
H -2.184 2.729 1.017
H -0.983 2.685 2.291
H -0.899 -2.133 0.844
H 1.152 -3.093 -1.144
H 2.450 -1.886 -1.141
H 1.231 -1.845 -2.400

Transition state (Å), 74.4 kcal/mol above it:
C -1.450 2.436 1.046
N -1.410 1.031 1.147
C -0.604 0.256 0.475
C -0.223 -1.154 0.554
C 0.675 -1.099 -0.475
C 1.582 -2.041 -1.174
C 0.385 0.377 -0.667
O 0.775 1.243 -1.401
H -0.897 2.950 0.270
H -2.333 2.872 1.482
H -1.114 1.556 2.135
H -0.551 -1.957 1.198
H 1.092 -2.993 -1.369
H 2.475 -2.240 -0.579
H 1.904 -1.612 -2.121

Product (Å), at 36.0 kcal/mol:
C -1.555 2.477 0.858
N -1.302 1.185 1.119
C -0.371 0.374 0.616
C -0.147 -1.072 0.615
C 0.745 -1.055 -0.420
C 1.601 -2.036 -1.125
C 0.560 0.456 -0.545
O 0.960 1.318 -1.281
H -0.938 2.985 0.139
H -2.314 2.961 1.441
H -1.896 0.764 1.819
H -0.529 -1.873 1.231
H 1.414 -3.047 -0.771
H 2.657 -1.807 -0.974
H 1.418 -2.005 -2.200

Bond lengths, start to saddle to product (Å; atoms in order): C1-H11 1.09, 1.44, 1.99; N2-H11 2.07, 1.16, 1.01


C#CC(CN)SCC → C=C=CCN.CC=S

Reactant (Å):
C 2.395 -0.904 0.522
C 1.403 -0.278 0.798
C 0.217 0.517 1.092
C 0.298 1.900 0.448
N -0.786 2.729 0.946
S -1.325 -0.359 0.653
C -0.963 -0.917 -1.037
C -0.617 -2.395 -1.104
H 3.266 -1.471 0.303
H 0.128 0.657 2.170
H 1.247 2.352 0.739
H 0.316 1.779 -0.642
H -0.717 3.666 0.577
H -1.673 2.344 0.643
H -0.152 -0.303 -1.426
H -1.851 -0.697 -1.626
H -0.429 -2.694 -2.136
H 0.269 -2.606 -0.511
H -1.437 -2.997 -0.716

Transition state (Å), 40.8 kcal/mol above it:
C 1.753 -0.692 -0.750
C 1.557 0.130 0.195
C 0.633 0.789 0.956
C 0.397 2.268 0.741
N -0.809 2.693 1.435
S -1.284 -0.163 0.174
C -0.841 -1.259 -1.025
C -0.888 -2.746 -0.762
H 2.564 -1.145 -1.285
H 0.504 0.461 1.981
H 1.240 2.803 1.180
H 0.398 2.467 -0.335
H -0.857 3.702 1.465
H -1.627 2.369 0.934
H 0.591 -1.040 -1.075
H -1.029 -0.946 -2.049
H -0.292 -3.291 -1.495
H -0.511 -2.964 0.234
H -1.913 -3.112 -0.825

Product (Å), at 16.9 kcal/mol:
C 1.864 -0.715 -0.782
C 1.595 0.151 0.159
C 1.297 1.029 1.081
C 1.005 2.472 0.781
N -0.354 2.788 1.215
S -1.869 -0.430 0.408
C -1.838 -1.443 -0.848
C -1.692 -2.925 -0.757
H 2.880 -0.916 -1.093
H 1.211 0.713 2.113
H 1.689 3.101 1.352
H 1.192 2.658 -0.282
H -0.546 3.772 1.086
H -1.020 2.274 0.651
H 1.066 -1.261 -1.272
H -1.924 -1.042 -1.857
H -0.814 -3.248 -1.320
H -1.599 -3.246 0.277
H -2.556 -3.410 -1.216

Bond lengths, start to saddle to product (Å; atoms in order): C3-S6 1.83, 2.28, 3.55; C7-H15 1.09, 1.45, 2.94; C1-H15 3.26, 1.26, 1.08